Loss of propene: 6 computed examples (gas phase, no zero-point energy; products apart; closed-shell steps only; from a machine-learned potential, ±0.5 kcal/mol)

barrier, reaction energy in kcal/mol
CC(C)C(C)C#CC=N | C=CC.CC=C=CC=N | 59 | 23
CCCOC(C)C | C=CC.CC(C)O | 73 | 15
C=COC(/C=C/CN)C(C)C | C=CC.C=CO/C=C/CCN | 63 | 27
C=CC/C(=C/C)C(C)(C)C | C=CC.CC#CC(C)(C)C | 67 | 26
CCCO/C(C)=C(\C)Cl | C=CC.CC(=O)C(C)Cl | 45 | 4
C=COC(C=C)C(C)C | C=CC.C=CO/C=C/C | 61 | 24